Isomers by computed energy, kcal/mol (electronic energies, gas phase; best shapes found; ±0.8 kcal/mol)

CC(C)=C1BS1  0.0
C=C1CC1BS  9.1
CC(C)=C=BS  14.2
CC1=C(BS)C1  15.4

ClC[SiH2]Cc1ccc(Cl)cc1  0.0
ClC1=C[C@H]2C(=CC1)C[SiH2][C@@H]2Cl  18.6
ClC[SiH2]C=C1C=CC(Cl)C=C1  28.6
ClC[SiH2]/C=C1\C=CC(Cl)=CC1  32.2
ClC[Si@H]1C[C@@]12C=C[C@H](Cl)C=C2  44.3
ClC[SiH2]CC1=C=CC(Cl)=CC1  76.1